Lowest calculated barriers found (gas phase, no zero-point energy; products apart; machine-learned potential, ±2 kJ/mol)

Reactant: CSCN=C(N)N
Product: C=NC(=N)N.CS
Barrier: 135 kJ/mol
Reaction energy: 111 kJ/mol

Reactant: CSCN=C(N)N
Product: CSCNC(=N)N
Barrier: 179 kJ/mol
Reaction energy: 5 kJ/mol

Reactant: CSCN=C(N)N
Product: CSC/N=C(/[NH-])[NH3+]
Barrier: 232 kJ/mol
Reaction energy: 160 kJ/mol

Reactant: CSCN=C(N)N
Product: NC1(N)CSCN1
Barrier: 248 kJ/mol
Reaction energy: 5 kJ/mol

---

Reactant: CC(=C=C=O)SC#CC(=N)N
Product: CC#CC(=O)C(=C=S)C(=N)N
Barrier: 106 kJ/mol
Reaction energy: -72 kJ/mol

Reactant: CC(=C=C=O)SC#CC(=N)N
Product: C=C=C=C=O.N=C(N)C=C=S
Barrier: 238 kJ/mol
Reaction energy: 91 kJ/mol

Reactant: CC(=C=C=O)SC#CC(=N)N
Product: C#CSC(C)=C=C=O.N=C=N
Barrier: 339 kJ/mol
Reaction energy: 119 kJ/mol

---

Reactant: C/C(N)=N/C(O)=S
Product: CC(=N)/N=C(/O)S
Barrier: 54 kJ/mol
Reaction energy: 52 kJ/mol

Reactant: C/C(N)=N/C(O)=S
Product: C/C(N)=N/C(=O)S
Barrier: 126 kJ/mol
Reaction energy: -17 kJ/mol

Reactant: C/C(N)=N/C(O)=S
Product: C=C(N)NC(O)=S
Barrier: 267 kJ/mol
Reaction energy: 44 kJ/mol